Addition, calculated reaction energy (gas phase, electronic energies; relative to separate molecules; closed-shell steps only; ±0.4 kcal/mol)

(reaction energy; kcal/mol)
NN.O/C=C\[SiH3] | NNC(O)C[SiH3] | -22.8
C=CN(C)C.O/C=C/S | CC(O/C=C/S)N(C)C | -16.1
C#C/C=C/O.Cl | C#CCC(O)Cl | -16.7
C#C/C=C\O.C=P | C#CC(C=O)PC | -30.7
COC(=O)/C=C\O.O=CO | COC(=C=CO)OC(O)O | 54.5
CCO.O/C=C/CCO | CCOC(CO)CCO | -14.9